Isomers, calculated energies in kJ/mol (gas phase, electronic energies; best shapes found; ±3 kJ/mol)

isomer,energy
C=C(O)C#CC(P)C=O,0
C=C(O)C#CCPC=O,2
C=C(O)C#C[C@@H]1P[C@H]1O,31
OC1=C=C=CPC(O)C1,49
OC1=C=C=CC(O)PC1,69
CC(O)=C=C=C1PC1O,84

isomer,energy
FC(=S)N1N[Si]12NO2,0
FC(=S)/N=N/[SiH]1NO1,44
FC(=S)N/N=[Si]1/NO1,50